Ring opening, calculated reaction energy (gas phase, no zero-point energy; closed-shell steps only)

reaction energy in kcal/mol
CC1=CCN=C=C1CN | C=C/C(C)=C(\C#N)CN | -47.1 ± 0.7
N#CC1CC2=C(C1)OC2 | C=C1CC(C#N)CC1=O | -46.5 ± 0.6
CC1=C(N)[C@@H]2C[C@]12CO | CC1=C(CO)CC=C1N | -43.5 ± 0.6
CSN1CC2=NCC(C2)S1 | C=C1CC(S/N=[S+]\C)C[N-]1 | +14.7 ± 2.1
CCSC1=C(C)CC1OC | C=C(C)/C(=C/OC)SCC | -4.2 ± 0.7
O=CC1=NC(C=O)C1 | C=C(C=O)/N=C/C=O | -7.2 ± 0.6
CCC1CC=C1N | C=C/C(N)=C\CC | -6.7 ± 0.5
NC1CC=C1CNF | C=C/C(=C\N)CNF | -13.7 ± 0.6
CC[C@@H]1N[C@H]1F | CC/C=[NH+]/[CH-]F | +29.0 ± 0.4
CC1(C=O)CNN1 | C=[NH+]N/C(C)=C\[O-] | +30.6 ± 0.5